Calculated reactions (gas phase, no zero-point energy)

reactant: N/C=N/C(CN)=C(\O)N=O
product: N/C=N/C(=C/N)C(/O)=N\O
barrier: 122 ± 3 kJ/mol

reactant: N/C=N/C(CN)=C(\O)N=O
product: N=CN/C(CN)=C(\O)N=O
barrier: 212 ± 3 kJ/mol

reactant: N/C=N/C(CN)=C(\O)N=O
product: C=C(/N=C/N)C(=O)N=O.N
barrier: 279 ± 9 kJ/mol